Loss of hydrogen sulfide, calculated (electronic energies, gas phase; products apart; closed-shell steps only)

barrier, reaction energy in kcal/mol
CNC(F)(S)C1C=C1>>C/N=C(\F)C1C=C1.S  37 ± 1  +10 ± 1
C=CN1CNC[SiH2]C1(C)S>>C=CN1CNC[SiH2]C1=C.S  38 ± 1  +15 ± 1
CNC(F)(S)C1C=C1>>C/N=C(/F)C1C=C1.S  41 ± 1  +13 ± 1
C/C(=C/O)CCC(C)(S)S>>CC(=S)CC/C(C)=C\O.S  48 ± 1  +16 ± 1
C=N[C@](O)(S)[Si@@H](CC)CN>>C=NC(=O)[SiH](CC)CN.S  49 ± 1  +11 ± 1
CC1(C)COCC(S)C1>>CC1(C)CC=COC1.S  72 ± 1  +17 ± 1
C[C@H](O)[C@](C)(S)CF>>C/C(=C\F)C(C)O.S  74 ± 1  +20 ± 1
CC[C@](C)(OC)[C@@H](S)CCO>>CCC(C)(/C=C\CO)OC.S  74 ± 1  +20 ± 1
CC(=O)OCCS>>C=COC(C)=O.S  75 ± 1  +21 ± 1
C[C@H](S)[C@]1(OC#N)CCNC1>>C=CC1(OC#N)CCNC1.S  75 ± 2  +22 ± 1
CC(C)(C)C(Br)CS>>C=C(Br)C(C)(C)C.S  75 ± 1  +21 ± 1
CC1(C)COCC(S)C1>>CC1(C)C=CCOC1.S  80 ± 1  +22 ± 1